Calculated reaction energies (electronic energies, gas phase; relative to separate molecules; products apart, ions in contact; closed-shell steps only)

Reactions of C1C2=C1S2.C=NC(F)Cl
  F/C(Cl)=N\C[C@]12C[C@H]1S2   ΔE -90.2 ± 0.6 kcal/mol  (addition)


Reactions of CC1=CCCOC1[SiH3]
  CC1=CCCO[SiH2]C1   ΔE -41.3 ± 0.6 kcal/mol
  CC1=COCC=C1.[SiH4]   ΔE +23.5 ± 0.6 kcal/mol
  C=C/C=C(/C)C(O)[SiH3]   ΔE +10.8 ± 0.6 kcal/mol


Reactions of C[C@H]1CNC[C@](C)(O)O1
  CC(=O)CNCC(C)O   ΔE +8.4 ± 0.6 kcal/mol


Reactions of C#CCC(=O)F.C=N/C(F)=C\N
  C#C/C=C(\[O-])F.C/N=C(\F)C=[NH2+]   ΔE +28.9 ± 2.2 kcal/mol  (hydrogen transfer between molecules)
  C=NC(F)(C=N)C(=C)CC(=O)F   ΔE -38.3 ± 0.8 kcal/mol  (addition)


Reactions of CC(C)([SiH3])CC#N
  C=C(C)[SiH3].C=C=N   ΔE +49.0 ± 0.5 kcal/mol
  CC1(C)C/C1=N/[SiH3]   ΔE +24.6 ± 0.5 kcal/mol
  CC1(C)CC=N[SiH2]1   ΔE -11.1 ± 0.5 kcal/mol
  CC1(C)C[C]N[SiH2]1   ΔE +21.4 ± 0.5 kcal/mol
  C=C=N.CC(C)=[SiH2]   ΔE +67.6 ± 0.5 kcal/mol
  CC1([SiH3])C[C]NC1   ΔE +40.0 ± 0.5 kcal/mol


Reactions of O=NC(=O)CSC1=NC1
  O=C1CSC2=NC2[NH+]1[O-]   ΔE +3.7 ± 2.1 kcal/mol
  O=N/C(O)=C/SC1=NC1   ΔE -3.7 ± 2.1 kcal/mol
  O=NC1(O)CSC2=CN21   ΔE +32.7 ± 2.1 kcal/mol
  N#CCSCC(=O)N=O   ΔE -34.9 ± 2.1 kcal/mol


Reactions of C=C(C)C=N.NC(=S)C1=CS1
  CC1=CN[C@]2(C(N)=S)S[C@@H]2C1   ΔE -71.5 ± 0.8 kcal/mol  ([4+2] cycloaddition)
  CC1=CN[C@H]2S[C@@]2(C(N)=S)C1   ΔE -71.9 ± 0.8 kcal/mol  ([4+2] cycloaddition)
  C[C@]1(C=N)CSC(N)=C2S[C@@H]21   ΔE -39.9 ± 0.8 kcal/mol  ([4+2] cycloaddition)


Reactions of CC(=O)/C=C(\O)C1CCC1
  C/C(O)=C/C(=O)C1CCC1   ΔE -0.1 ± 0.4 kcal/mol  ([1,5] hydrogen shift)
  CC1=CC(O)(C2CCC2)O1   ΔE +32.7 ± 0.4 kcal/mol  (ring closure (ring of 4))
  C=C(O)/C=C(\O)C1CCC1   ΔE +18.4 ± 0.4 kcal/mol  ([1,3] hydrogen shift)


Reactions of CCCN(C)CC(N)F
  CCCN(C)CC=N.F   ΔE +18.4 ± 0.6 kcal/mol  (loss of hydrogen fluoride)
  CCCN(C)/C=C\N.F   ΔE +15.4 ± 0.6 kcal/mol  (loss of hydrogen fluoride)
  CCCN(C)C[C]N.F   ΔE +48.9 ± 0.6 kcal/mol  (loss of hydrogen fluoride)
  CCCN(C)/C=C/F.N   ΔE +24.1 ± 0.6 kcal/mol  (loss of ammonia)


Reactions of C[Si](C)(C)[C@H]1[C@H]2C=C[C@H]21
  C[Si](C)(C)C1C=CC=C1   ΔE -53.5 ± 0.6 kcal/mol  (ring opening)
  C[Si](C)(C)/C=C1/C=CC1   ΔE -22.4 ± 0.6 kcal/mol
  C[Si](C)(C)CC1=CC=C1   ΔE +11.8 ± 0.7 kcal/mol
  C[C@H]1C=C[C@H]1C=[Si](C)C   ΔE +10.1 ± 0.7 kcal/mol


Reactions of COC(N)(Cl)C1=C(O)N1C
  C/N=C(O)\C(Cl)=C(/N)OC   ΔE -62.7 ± 0.7 kcal/mol
  C/N=C(/[C]O)C(N)(Cl)OC   ΔE -9.8 ± 0.7 kcal/mol  (ring opening)


Reactions of COCCC(=O)/C=C(\O)CO
  COCC/C(O)=C/C(=O)CO   ΔE -3.2 ± 0.4 kcal/mol  ([1,5] hydrogen shift)
  CCOC.O=C=CC(=O)CO   ΔE +22.6 ± 0.4 kcal/mol
  COCC/C(O)=C\C(O)=C\O   ΔE +16.2 ± 0.4 kcal/mol  ([1,5] hydrogen shift)
  CO.COCCC(=O)C=C=O   ΔE +27.0 ± 0.5 kcal/mol  (loss of methanol)